Calculated reaction energies (gas phase, no zero-point energy; products apart; ±0.6 kcal/mol)

C[C@@H](CC#N)[C@@:1](C)([OH:2])[F:3] → CC(CC#N)[C:1](C)=[O:2].[FH:3] (loss of hydrogen fluoride): broken C1-F3, O2-H4; formed F3-H4; energy change 10.1 kcal/mol

C[C@@H](CC#N)[C@@:1](F)([CH3:2])[OH:3] → CC(CC#N)[C:1](F)=[O:3].[CH4:2] (loss of methane): broken C1-C2, O3-H4; formed C2-H4; energy change 5.8 kcal/mol

C[C@@H:1](CC#N)[C@:2](C)(F)[OH:3] → C[C:2](F)=[O:3].C[CH2:1]CC#N (fragmentation): broken C1-C2, O3-H4; formed C1-H4; energy change 6.6 kcal/mol